Isomers, calculated energies in kcal/mol (gas phase, electronic energies; best shapes found; from a machine-learned potential, ±0.4 kcal/mol)

NC1(Br)CCC(=O)N1 < NC(N)(Br)C1CC1=O < N[C@@]1(Br)N[C@@]2(O)C[C@@H]12
0.0, 53.8, 59.7

---

ClC1=CCOC1Br < ClC1=COCC1Br < O=CC/C(Cl)=C/Br
0.0, 1.2, 3.6

---

CN(C)C(N)=O < C=NC(C)(N)O < CC(=N)N(C)O < CC(=[NH2+])N(C)[O-] < CNOC(C)=N < CN1OC1(C)N
0.0, 20.8, 50.3, 51.6, 51.8, 62.1

---

O/C=C/CCl < C=CC(O)Cl < OC/C=C/Cl < C[C@@H]1O[C@H]1Cl < C[C@@H]1O[C@@H]1Cl < O[C@@H]1C[C@H]1Cl
0.0, 1.0, 5.1, 11.2, 11.4, 12.2